Calculated reaction energies (gas phase, electronic energies; reactants and products apart; closed-shell steps only; machine-learned potential)

Reactant: C/C(CN)=N\C(=S)C(=O)F
Product: CC1(/N=C(\S)C(=O)F)CN1
Reaction energy: +14.8 ± 0.7 kcal/mol

Reactant: C/C(CN)=N\C(=S)C(=O)F
Product: C=C(CN)N=C=S.O=CF
Reaction energy: +10.1 ± 0.7 kcal/mol

Reactant: C/C(CN)=N\C(=S)C(=O)F
Product: C=C(CN)N1SC1C(=O)F
Reaction energy: +27.6 ± 0.7 kcal/mol

Reactant: CC/C(NN)=C(\O)CN
Product: C=C(O)/C(CC)=N/N.N
Reaction energy: -3.7 ± 0.6 kcal/mol

Reactant: CC/C(NN)=C(\O)CN
Product: CCC(=N)/C(O)=C/N.N
Reaction energy: -25.9 ± 0.6 kcal/mol

Reactant: CC/C(NN)=C(\O)CN
Product: CCC(=N)/C(O)=C\N.N
Reaction energy: -18.0 ± 0.6 kcal/mol

Reactant: CC/C(NN)=C(\O)CN
Product: CC/C(=N\N)C(O)CN
Reaction energy: -10.5 ± 0.6 kcal/mol

Reactant: CC/C(NN)=C(\O)CN
Product: C.C=C(NN)C(=O)CN
Reaction energy: +6.3 ± 0.6 kcal/mol

Reactant: C/C(=N/O)C(F)(Cl)C(C)(C)F
Product: C/C(N=O)=C(\F)C(C)(C)F.Cl
Reaction energy: +27.5 ± 0.8 kcal/mol

Reactant: C/C(=N/O)C(F)(Cl)C(C)(C)F
Product: C/C(N=O)=C(\Cl)C(C)(C)F.F
Reaction energy: +24.0 ± 0.8 kcal/mol

Reactant: C/C(=N/O)C(F)(Cl)C(C)(C)F
Product: C/C(N=O)=C(/Cl)C(C)(C)F.F
Reaction energy: +25.8 ± 0.8 kcal/mol

Reactant: C/C(=N/O)C(F)(Cl)C(C)(C)F
Product: C=C(C)C(F)(Cl)/C(C)=N\O.F
Reaction energy: +15.3 ± 0.8 kcal/mol

Reactant: C/C(=N/O)C(F)(Cl)C(C)(C)F
Product: C/C(NO)=C(\F)Cl.C=C(C)F
Reaction energy: +37.9 ± 0.8 kcal/mol

Reactant: C/C(=N/O)C(F)(Cl)C(C)(C)F
Product: C/C(=N/O)[C@@](C)(F)[C@](C)(F)Cl
Reaction energy: -1.4 ± 0.8 kcal/mol

Reactant: C/C(=N/O)C(F)(Cl)C(C)(C)F
Product: C[C@@H](N=O)[C@@](F)(Cl)C(C)(C)F
Reaction energy: +13.8 ± 0.8 kcal/mol

Reactant: C/C(=N/O)C(F)(Cl)C(C)(C)F
Product: C/C(N=O)=C(\F)Cl.CC(C)F
Reaction energy: +37.0 ± 0.8 kcal/mol

Reactant: CC(N)/C=C\O.CCB(O)CC
Product: CC.CCB(O)O/C=C\C(C)N
Reaction energy: -26.7 ± 0.8 kcal/mol

Reactant: CNC1=C[C@@H](C)N=NC[C@@H]1C
Product: CNC1=C(C)CNN2[C@H](C)[C@@H]12
Reaction energy: +12.6 ± 0.8 kcal/mol

Reactant: CNC1=C[C@@H](C)N=NC[C@@H]1C
Product: CNC1=C[C-](C)[NH+]=NCC1C
Reaction energy: +3.2 ± 0.8 kcal/mol

Reactant: CNC1=C[C@@H](C)N=NC[C@@H]1C
Product: C/N=C1/C[C@@H](C)N=NC[C@@H]1C
Reaction energy: +0.6 ± 0.8 kcal/mol

Reactant: CNC1=C[C@@H](C)N=NC[C@@H]1C
Product: CN[C@@]12CC(C)=NN1C[C@@H]2C
Reaction energy: -6.9 ± 0.8 kcal/mol

Reactant: ON1CC2(C=C(Cl)O2)C1
Product: O=C(Cl)C=C1CN(O)C1
Reaction energy: -34.0 ± 0.6 kcal/mol

Reactant: ON1CC2(C=C(Cl)O2)C1
Product: ClC1=CC2(C=NC2)O1.O
Reaction energy: -17.8 ± 0.6 kcal/mol

Reactant: ON1CC2(C=C(Cl)O2)C1
Product: C#CCl.O=C1CN(O)C1
Reaction energy: +22.1 ± 0.7 kcal/mol

Reactant: C[C@@]1(S)ON(P)[C@H]1Cl
Product: C[C@]([O-])(S)[C@H](Cl)[N+]#[PH2]
Reaction energy: +24.8 ± 2.1 kcal/mol

Reactant: C[C@@]1(S)ON(P)[C@H]1Cl
Product: CC(=S)C(Cl)N(O)P
Reaction energy: -7.7 ± 0.6 kcal/mol

Reactant: C/C(S)=C\P.NC1C/C1=C/Cl
Product: CC(=S)[C@@H](P)[C@@]1(CCl)C[C@@H]1N
Reaction energy: -39.5 ± 0.8 kcal/mol

Reactant: C/C(S)=C\P.NC1C/C1=C/Cl
Product: C[C@@](S)(CP)[C@H](Cl)C1=C(N)C1
Reaction energy: -16.5 ± 0.8 kcal/mol

Reactant: C/C(S)=C\P.NC1C/C1=C/Cl
Product: C[C@@](S)(CP)[C@H](Cl)C1=C[C@@H]1N
Reaction energy: -9.5 ± 0.8 kcal/mol

Reactant: CSC1C[O+]([BH2-]C2N=C2C)C1
Product: CS[C@@H](C)COB[C@@H]1N=C1C
Reaction energy: -58.5 ± 0.8 kcal/mol

Reactant: C#CC(C)(C)CC=O
Product: C=COC=C=C(C)C
Reaction energy: +15.8 ± 0.3 kcal/mol

Reactant: C#CC(C)(C)CC=O
Product: C#CC(=C)C.C=CO
Reaction energy: +29.9 ± 0.3 kcal/mol

Reactant: C#CC(C)(C)CC=O
Product: C=C=C(C)C.C=C=O
Reaction energy: +19.1 ± 0.3 kcal/mol

Reactant: C#CC(C)(C)CC=O
Product: CC1(C)C/C1=C\C=O
Reaction energy: -1.9 ± 0.3 kcal/mol

Reactant: C#CC(C)(C)CC=O
Product: C#CC(C)(C)/C=C/O
Reaction energy: +8.3 ± 0.3 kcal/mol

Reactant: C#CC(C)(C)CC=O
Product: CC1(C)C=COC=C1
Reaction energy: -22.1 ± 0.3 kcal/mol

Reactant: C#CC(C)(C)CC=O
Product: C=C1C(C=O)C1(C)C
Reaction energy: +1.2 ± 0.3 kcal/mol

Reactant: CN[C@@H]1C[C@]1(COC#N)N=O
Product: C/N=C/C/C(COC#N)=[NH+]/[O-]
Reaction energy: -16.1 ± 0.8 kcal/mol

Reactant: CN[C@@H]1C[C@]1(COC#N)N=O
Product: C=C(N=O)C(CN=C=O)NC
Reaction energy: -31.0 ± 0.8 kcal/mol

Reactant: CN[C@@H]1C[C@]1(COC#N)N=O
Product: CN[C@@H]1[C@H]2C(=N)OC[C@@]12N=O
Reaction energy: -16.4 ± 0.8 kcal/mol

Reactant: FN1C[SiH2]OCC1(Cl)Br
Product: C=NC(Cl)(Br)CO[SiH2]F
Reaction energy: -75.3 ± 0.6 kcal/mol

Reactant: FN1C[SiH2]OCC1(Cl)Br
Product: FCN1[SiH2]OCC1(Cl)Br
Reaction energy: -58.4 ± 0.6 kcal/mol

Reactant: FN1C[SiH2]OCC1(Cl)Br
Product: ClC1(Br)CO[SiH2]C=N1.F
Reaction energy: -28.7 ± 0.6 kcal/mol